Calculated relative energies of isomers, kcal/mol (electronic energies, gas phase; best shapes found; machine-learned potential)

isomer,energy
CC1(F)CBN(S)NC1=O,0.0
CC1(F)CBN(S)N=C1O,4.7 ± 0.7
CC(F)(CBN=S)C(=N)O,15.0 ± 2.1
CC1(F)C[BH-]2N(S)[NH+]2C1=O,18.6 ± 0.7
CC(F)(C=O)C[BH-]1S[N+]1=N,32.8 ± 0.7
CC1(F)CBN([S-])[NH2+]C1=O,36.5 ± 0.7

isomer,energy
C/C=N/C=C\CC,0.0
C=N/C=C\C(C)C,4.6 ± 0.5
C/C=C\C=N/CC,4.9 ± 0.5

isomer,energy
CC(NC=O)C(C)(C)S,0.0
C[C@H]1N[C@@H](O)C[C@@]1(C)S,9.2 ± 0.6
C[C@@H](N)[C@](C)(S)CC=O,16.7 ± 0.6
C[C@@H](N)[C@](C)(S)/C=C/O,26.5 ± 0.6

isomer,energy
C=NCNNC1(F)CCCN1,0.0
CN1CNNC2(F)CCCN12,8.9 ± 0.8
C=NNC1(F)CCCN1NC,16.9 ± 0.8
CN1CN/N=C(/F)CCCN1,23.6 ± 0.8

isomer,energy
C=N[C@@H]1CCC(=O)[C@@H]1C,0.0
C=C1C(=O)CNC1CC,5.9 ± 0.6
C=NC(CC)C(C)=C=O,23.6 ± 0.6
C=N/C(CC)=C(/C)[C]O,73.9 ± 0.7

isomer,energy
C[C@@H]1CCNCO[C@@H]1C,0.0
C=C[C@@H](C)[C@@H](C)OCN,13.7 ± 0.6
C=NCOC(C)C(C)C,14.8 ± 0.6
C=COCNCCCC,18.6 ± 0.6